Computed reactions and their energies (electronic energies, gas phase; products apart; ±2 kJ/mol)

Start: CC1(C)CN(Br)C1=O
* C=C(C)C.O=C=NBr, reaction energy 81 kJ/mol  (retro-[2+2] cycloaddition)
* Br.CC1(C)C=NC1=O, reaction energy 37 kJ/mol  (loss of hydrogen bromide)